Isomers, calculated energies in kcal/mol (electronic energies, gas phase; best shapes found)

C=CC/C=C(\N)[O-] < C=CC/C=C(\[NH-])O < C=[C-]CCC(N)=O < C=CC/[C-]=C(\N)O
0.0, 11.8 ± 0.5, 12.0 ± 0.5, 45.5 ± 0.5

CC(=O)OCNC#N < CC(=O)OCN=C=N < C=NC(=N)OC(C)=O < C=C(O)OCN=C=N
0.0, 6.1 ± 0.6, 11.5 ± 0.6, 33.5 ± 0.6

CC1=NC=C(SBr)C1=C=S < CC1(Br)N=CC(=S)C1=C=S < CC1(Br)N=CC2=C1C(=S)S2 < [C-]#[N+]C(C)(Br)C(=C=S)C=S < C=C(Br)/N=C\C(=S)C#CS < CC1(Br)N=C=C(S)C1=C=S
0.0, 3.5 ± 0.7, 22.0 ± 0.7, 35.2 ± 0.7, 50.1 ± 0.7, 65.5 ± 2.1

ClC12CC=C1CCC2 < C=C1CC/C1=C/CCl < C=CC1(Cl)CCC1=C < C#CCC/C(Cl)=C/C < C#CCC/C(Cl)=C\C < Cl[C@]12CC[C@]13CC[C@@H]32
0.0, 5.7 ± 0.6, 5.9 ± 0.6, 11.5 ± 0.6, 12.8 ± 0.6, 19.1 ± 0.6